Calculated start, saddle point and product (gas phase, electronic energies; ±0.5 kcal/mol)

NC/C=C\C=C\O → N/C=C\C=C/CO ([1,5] hydrogen shift)

Reactant (Å):
N 1.62 0.98 -0.65
C 0.66 0.14 -1.39
C 0.52 -1.21 -0.77
C -0.33 -1.54 0.22
C -1.26 -0.67 0.93
C -1.02 0.61 1.22
O -1.94 1.36 1.89
H 1.89 1.78 -1.20
H 2.47 0.45 -0.48
H -0.31 0.65 -1.37
H 0.95 0.02 -2.44
H 1.15 -2.00 -1.17
H -0.35 -2.58 0.52
H -2.18 -1.11 1.29
H -0.08 1.09 0.96
H -1.56 2.22 2.08

Transition state (Å), 37.2 kcal/mol above it:
N 1.60 0.92 -0.38
C 0.71 0.13 -1.19
C 0.49 -1.24 -0.90
C -0.13 -1.61 0.28
C -0.86 -0.70 1.04
C -0.89 0.68 0.73
O -2.08 1.31 1.08
H 2.20 1.50 -0.94
H 2.17 0.33 0.22
H -0.51 0.59 -0.60
H 0.76 0.41 -2.24
H 0.56 -1.97 -1.70
H -0.26 -2.67 0.50
H -1.62 -1.07 1.71
H 0.00 1.29 0.87
H -1.92 2.25 1.13

Product (Å), at -2.8 kcal/mol:
N 1.70 0.78 -0.60
C 1.17 -0.14 -1.50
C 0.32 -1.14 -1.21
C -0.15 -1.47 0.14
C -0.68 -0.62 1.03
C -0.99 0.82 0.78
O -2.24 1.09 1.41
H 2.62 1.12 -0.85
H 1.67 0.47 0.36
H -1.03 1.01 -0.30
H 1.48 0.02 -2.53
H 0.03 -1.79 -2.02
H -0.06 -2.51 0.43
H -0.97 -0.98 2.00
H -0.21 1.47 1.20
H -2.42 2.03 1.31

Bond lengths, start to saddle to product (Å; atoms in order): C2–H10 1.09, 1.43, 2.76; C6–H10 2.69, 1.39, 1.09